Isomers by computed energy, kcal/mol (gas phase, no zero-point energy; best shapes found; from a machine-learned potential, ±0.8 kcal/mol)

C=C/N=C(\Cl)C(P)C(C)=C=O  0.0
CC#COC(Cl)(C=P)/N=C/C  41.0
C=CNC(Cl)(C=P)OC#CC  44.8
CC#CO/C(Cl)=C(P)/N=C\C  45.1
C=CN1[C@H](P)[C@]1(Cl)OC#CC  61.0
C=C/[N+]([CH-]P)=C(/Cl)OC#CC  87.8

ClC1=CCC(Br)=C1  0.0
ClC1C=CC(Br)=C1  3.3
Cl/C=C1\C=C(Br)C1  26.4
Cl/C=C1\C=CC1Br  27.2
Cl[C@H]1[C@@H]2C=C(Br)[C@H]12  45.4